Computed reactions, easiest found (electronic energies, gas phase; relative to separate molecules; products apart, ions in contact; machine-learned potential)

# O=C(OC(F)=S)C1CC1

| product | barrier (eV) | reaction energy (eV) | kind |
|---|---|---|---|
| O=C(F)SC(=O)C1CC1 | 0.65 ± 0.03 | -0.51 ± 0.03 | [1,3] shift of a group |
| O=C(F)S.O=C=C1CC1 | 1.28 ± 0.03 | +1.24 ± 0.03 |  |
| O=C1O[C@](F)(S)[C@H]2C[C@@H]12 | 3.23 ± 0.03 | -0.59 ± 0.03 |  |
| O[C@@]1(OC(F)=S)[C@H]2C[C@H]21 | 3.59 ± 0.03 | +1.72 ± 0.03 |  |
| OC(OC(F)=S)=C1CC1 | 3.60 ± 0.03 | +1.37 ± 0.03 | [1,3] hydrogen shift |

# COCOC(=O)OC.N

| product | barrier (eV) | reaction energy (eV) | kind |
|---|---|---|---|
| COC(N)=O.COCO | 1.68 ± 0.03 | -0.13 ± 0.03 |  |
| COC(=O)O.COCN | 1.77 ± 0.03 | -0.05 ± 0.03 |  |
| COCOC(N)(O)OC | 1.89 ± 0.03 | +0.32 ± 0.03 | addition |
| CO.COCOC(N)=O | 2.03 ± 0.03 | +0.06 ± 0.03 |  |

# O/C=C\C1=NCOC1Cl

| product | barrier (eV) | reaction energy (eV) | kind |
|---|---|---|---|
| O=C/C=C1\NCOC1Cl | 0.34 ± 0.03 | +0.09 ± 0.03 | [1,5] hydrogen shift |
| Cl.O/C=C\c1cocn1 | 1.92 ± 0.03 | +0.13 ± 0.03 | loss of hydrogen chloride |
| C=NC(/C=C\O)C(=O)Cl | 2.80 ± 0.03 | +0.56 ± 0.03 |  |
| O=CCC1=NCOC1Cl | 3.09 ± 0.03 | +0.15 ± 0.03 | [1,3] hydrogen shift |
| O=CC=C=NCOCCl | 3.11 ± 0.03 | +1.32 ± 0.03 |  |
| OC=C=C1NCOC1Cl | 3.77 ± 0.03 | +1.58 ± 0.03 | [1,3] hydrogen shift |
| OC/C=C1\N=COC1Cl | 3.95 ± 0.03 | +0.40 ± 0.03 | [1,5] hydrogen shift |

# COC[C@H]1[C@H](Br)[C@]1(C)N

| product | barrier (eV) | reaction energy (eV) | kind |
|---|---|---|---|
| COC/C=C/C(C)=[NH2+].[Br-] | 0.98 ± 0.03 | -0.35 ± 0.03 | loss of bromide |
| C=C(N)C(CBr)COC | 2.33 ± 0.03 | -0.64 ± 0.03 |  |
| COCC1=CC1(C)[NH3+].[Br-] | 2.68 ± 0.03 | +1.12 ± 0.03 | loss of bromide |
| Br.COCC1=CC1(C)N | 3.21 ± 0.03 | +1.78 ± 0.03 | loss of hydrogen bromide |

# C=[O+][O-].COC(=O)OC

| product | barrier (eV) | reaction energy (eV) | kind |
|---|---|---|---|
| COC1(OC)OCOO1 | 0.15 ± 0.02 | -1.44 ± 0.02 | [3+2] cycloaddition |
| COC(=O)OCCOO | 1.05 ± 0.02 | -2.30 ± 0.02 | addition |
| C=O.COC(=O)[O+](C)[O-] | 1.11 ± 0.02 | +1.14 ± 0.02 | substitution at oxygen |

# C[C@H]1O[C@@]1(N)O

| product | barrier (eV) | reaction energy (eV) | kind |
|---|---|---|---|
| CC(O)C(N)=O | 0.69 ± 0.02 | -1.37 ± 0.02 |  |
| CC(O)C(=N)O | 0.96 ± 0.02 | -0.83 ± 0.02 |  |
| CC1OC1=O.N | 1.79 ± 0.02 | +0.45 ± 0.02 | loss of ammonia |
| CCOC(N)=O | 2.11 ± 0.02 | -1.58 ± 0.02 |  |
| C=CC(N)(O)O | 2.52 ± 0.02 | -0.41 ± 0.02 |  |

# CC(=O)O.COC(=O)OC[SiH3]

| product | barrier (eV) | reaction energy (eV) | kind |
|---|---|---|---|
| COC(O)(OC[SiH3])OC(C)=O | 0.75 ± 0.03 | +0.38 ± 0.03 | addition |

# COC(=O)OCBr.NN

| product | barrier (eV) | reaction energy (eV) | kind |
|---|---|---|---|
| COC(=O)OC[NH2+]N.[Br-] | 1.16 ± 0.03 | -0.38 ± 0.03 | substitution at carbon |
| COC(O)(NN)OCBr | 1.54 ± 0.03 | +0.08 ± 0.03 | addition |
| CO.NNC(=O)OCBr | 1.65 ± 0.03 | -0.10 ± 0.03 |  |
| CNN.O=C(O)OCBr | 2.48 ± 0.03 | -0.22 ± 0.03 |  |